Calculated reactions, lowest barriers found (gas phase, electronic energies; products apart)

**FC(F)(F)O/C=C/C=C\C1CC1**
- FC(F)(F)O[C@@H]1C=C[C@@H]1C1CC1: Ea = 170 ± 4 kJ/mol, ΔE 35 ± 4 kJ/mol
- FC(F)(F)OC/C=C\C=C1CC1: Ea = 171 ± 4 kJ/mol, ΔE 39 ± 4 kJ/mol
- C/C=C/C=C\C=C\OC(F)(F)F: Ea = 241 ± 9 kJ/mol, ΔE -54 ± 4 kJ/mol
- CC/C=C\C=C=COC(F)(F)F: Ea = 249 ± 9 kJ/mol, ΔE 34 ± 4 kJ/mol
- C=CC/C=C\C=C\OC(F)(F)F: Ea = 257 ± 9 kJ/mol, ΔE -24 ± 4 kJ/mol
- FC(F)(F)O[C@@H]1C=C[C@H]2C[C@H]2C1: Ea = 271 ± 9 kJ/mol, ΔE -89 ± 4 kJ/mol

---

**C=C(F)O[C@@H]1C[C@@H]1F**
- CC(=O)F.FC1C=C1: Ea = 188 ± 2 kJ/mol, ΔE 10 ± 2 kJ/mol
- C=C(F)OC1C=C1.F: Ea = 317 ± 2 kJ/mol, ΔE 108 ± 2 kJ/mol